COC(=O)NC(C)=O with 6 partners: lowest calculated barriers found (electronic energies, gas phase; reactants and products apart; closed-shell steps only; ±0.7 kcal/mol)

hydrogen bromide: COC(=O)NC(C)(O)Br, barrier 19.4 kcal/mol, ΔE -2.6 kcal/mol
methyl vinyl ether: COC(=O)/N=C(/C)OC(C)OC, barrier 39.9 kcal/mol, ΔE 0.2 kcal/mol
water: COC(=O)NC(C)(O)O, barrier 42.3 kcal/mol, ΔE -1.5 kcal/mol
cyclopentadiene: CO[C@]1(NC(C)=O)O[C@@H]2C=C[C@H]1C2, barrier 43.6 kcal/mol, ΔE 12.6 kcal/mol
silane: COC(=O)NC(C)O[SiH3], barrier 44.6 kcal/mol, ΔE -30.8 kcal/mol
trimethylphosphine: CC(=O)NC(=O)O.CCP(C)C, barrier 91.8 kcal/mol, ΔE -9.0 kcal/mol